Isomers, calculated energies in kcal/mol (gas phase, electronic energies; best shapes found; from a machine-learned potential, ±0.6 kcal/mol)

isomer,energy
CC1=CC1OC(=O)CBr,0.0
C[C@@]12C[C@@H]1O/C(=C/Br)O2,0.4
CC1(OC(=O)CBr)C=C1,2.9
C[C@@H]1[C@H]2O/C(=C/Br)O[C@@H]12,3.9
C=C1[C@@H]2[C@H]1O[C@@]2(O)CBr,20.9
CC1=CC1O/C(O)=C\Br,28.1

isomer,energy
CC1=C[C@@](Cl)([C@@H](C)Cl)CC1,0.0
CC1=CCC[C@]1(Cl)[C@@H](C)Cl,0.9
C[C@@H](Cl)[C@@]1(Cl)CC=C[C@@H]1C,4.8
C=C1CCC[C@]1(Cl)[C@@H](C)Cl,6.4
C[C@@H](Cl)[C@@]1(Cl)CC[C@@H]2C[C@@H]21,10.1

isomer,energy
CC(=S)/C=C(/C)C(C)C,0.0
CC(S)=C=C(C)C(C)C,13.6
CC1=C(C(C)C(C)C)S1,24.9

isomer,energy
CC1=C(C)[C@@H](C)[C@](C)(O)N1,0.0
CC1=C(C)[C@@H](C)[C@@](C)(O)N1,0.0
CC(=O)C(C)/C(C)=C(/C)N,6.5
C=C1[C@@H](C)[C@@](C)(O)[C@]1(C)N,26.8

isomer,energy
C=C(CC)C(Cl)=C(C)C,0.0
C=C(Cl)C(CC)=C(C)C,1.1
C=C1CC1(Cl)C(C)(C)C,20.0
CC[C@@]12C[C@]1(Cl)C2(C)C,26.2
CCC1=C(C(C)(C)Cl)C1,27.5

isomer,energy
NCC/N=C(\S)COC(F)=S,0.0
FC(=S)OCC(S)N1CCN1,35.5
FC(=S)OCC([S-])[NH+]1CCN1,51.2

isomer,energy
C=CN/C=C/CC,0.0
C=CCCNC=C,4.9
C/C=N/CC1CC1,5.8
C=CNCC1CC1,9.7

isomer,energy
CC(=C=S)[C@@]1(C)C=N[C@@H]1Cl,0.0
CC#CS/N=C/C(C)=C\Cl,13.3
CC#CSN1C=C(C)C1Cl,23.7

isomer,energy
C=C=C/C=C1/C=NC(Cl)=N1,0.0
C=C=C=Cc1c[nH]c(Cl)n1,1.7
C=C=C=CC1=NC(Cl)=NC1,12.6

isomer,energy
C[C@@H]1CC(=S)[C@@H](C=O)C1,0.0
CC1CC(=S)/C(=C/O)C1,1.3
C=C(C=O)C(=S)CCC,17.2